Computed reactions, easiest found (gas phase, electronic energies; reactants and products apart; closed-shell steps only)

reactant: C#CN1N=CO[C@H](CC)[C@@H]1O
product: C=C=N/N=C\OC(C=O)CC
reaction energy: 1.5 ± 0.8 kcal/mol
barrier: 36.6 ± 0.8 kcal/mol

reactant: C#CN1N=CO[C@H](CC)[C@@H]1O
product: C#CN/N=C\OC(C=O)CC
reaction energy: 15.9 ± 0.8 kcal/mol
barrier: 52.6 ± 0.8 kcal/mol

reactant: C#CN1N=CO[C@H](CC)[C@@H]1O
product: C#C/N=N/COC(C=O)CC
reaction energy: 25.7 ± 0.8 kcal/mol
barrier: 59.1 ± 0.8 kcal/mol

reactant: C#CN1N=CO[C@H](CC)[C@@H]1O
product: C#CN(NC=O)C(O)/C=C\C
reaction energy: 7.0 ± 0.8 kcal/mol
barrier: 71.7 ± 0.8 kcal/mol

reactant: CC(N)N(N)O
product: CC(N)N=N.O
reaction energy: -17.5 ± 0.4 kcal/mol
barrier: 37.0 ± 0.5 kcal/mol

reactant: CC(N)N(N)O
product: CC(N)N=O.N
reaction energy: 4.0 ± 0.4 kcal/mol
barrier: 40.2 ± 0.4 kcal/mol

reactant: CC(N)N(N)O
product: C/C(N)=N\N.O
reaction energy: -27.9 ± 0.4 kcal/mol
barrier: 47.5 ± 0.4 kcal/mol

reactant: C[C@H](Cl)[C@H](C)OCF
product: C=CC(C)OCF.Cl
reaction energy: 20.8 ± 0.6 kcal/mol
barrier: 58.9 ± 0.6 kcal/mol

reactant: C[C@H](Cl)[C@H](C)OCF
product: C/C=C(\C)OCF.Cl
reaction energy: 19.8 ± 0.6 kcal/mol
barrier: 59.3 ± 0.6 kcal/mol

reactant: C[C@H](Cl)[C@H](C)OCF
product: C/C=C(\C)Cl.OCF
reaction energy: 19.9 ± 0.6 kcal/mol
barrier: 70.7 ± 0.6 kcal/mol

reactant: C[C@H](Cl)[C@H](C)OCF
product: C=CC(C)Cl.OCF
reaction energy: 22.0 ± 0.6 kcal/mol
barrier: 72.0 ± 0.6 kcal/mol

reactant: C[C@H](Cl)[C@H](C)OCF
product: CC(CCCl)OCF
reaction energy: 0.8 ± 0.6 kcal/mol
barrier: 77.7 ± 0.6 kcal/mol

reactant: C[C@H](Cl)[C@H](C)OCF
product: C=O.C[C@H](F)[C@H](C)Cl
reaction energy: 16.3 ± 0.6 kcal/mol
barrier: 79.8 ± 0.6 kcal/mol

reactant: C[C@H](Cl)[C@H](C)OCF
product: C[C@@H]1OCC[C@@H]1Cl.F
reaction energy: 2.6 ± 0.6 kcal/mol
barrier: 83.2 ± 0.6 kcal/mol

reactant: Nc1ccc(CC(CO)c2ccco2)cc1
product: C=O.Nc1ccc(C/C=C2/CC=CO2)cc1
reaction energy: 38.0 ± 1.1 kcal/mol
barrier: 51.7 ± 1.1 kcal/mol

reactant: CC(=O)OCC(C)CO
product: C=C(C)CO.CC(=O)O
reaction energy: 14.3 ± 0.4 kcal/mol
barrier: 53.8 ± 0.4 kcal/mol

reactant: CC(=O)OCC(C)CO
product: C=C(C)COC(C)=O.O
reaction energy: 11.4 ± 0.4 kcal/mol
barrier: 72.3 ± 0.4 kcal/mol

reactant: CC(=O)OCC(C)CO
product: C=C(O)OCC(C)CO
reaction energy: 26.6 ± 0.4 kcal/mol
barrier: 74.8 ± 0.4 kcal/mol

reactant: CC(=O)OCC(C)CO
product: C=C=O.CC(CO)CO
reaction energy: 40.0 ± 0.4 kcal/mol
barrier: 78.3 ± 0.4 kcal/mol

reactant: CC(=O)OCC(C)CO
product: CC(=O)[C@H](O)[C@@H](C)CO
reaction energy: 8.0 ± 0.4 kcal/mol
barrier: 91.8 ± 0.4 kcal/mol

reactant: CC(=O)OCC(C)CO
product: C=O.CCCOC(C)=O
reaction energy: 19.9 ± 0.4 kcal/mol
barrier: 93.6 ± 0.4 kcal/mol

reactant: O=C(O)CCC(CO)CF
product: C=C(CO)CF.C=C(O)O
reaction energy: 49.2 ± 0.7 kcal/mol
barrier: 70.6 ± 0.7 kcal/mol

reactant: O=C(O)CCC(CO)CF
product: OCC(CF)CC=C(O)O
reaction energy: 24.2 ± 0.7 kcal/mol
barrier: 75.1 ± 0.7 kcal/mol

reactant: O=C(O)CCC(CO)CF
product: O.O=C=CCC(CO)CF
reaction energy: 36.6 ± 0.7 kcal/mol
barrier: 83.2 ± 0.7 kcal/mol

reactant: O=C(O)CCC(CO)CF
product: CCC(CF)COC(=O)O
reaction energy: -5.7 ± 0.7 kcal/mol
barrier: 85.4 ± 0.7 kcal/mol

reactant: O=C(O)CCC(CO)CF
product: C=O.O=C(O)CCCCF
reaction energy: 17.7 ± 0.7 kcal/mol
barrier: 95.0 ± 0.8 kcal/mol

reactant: C#CCN(C)C1CS1
product: C#CCN(C)/C=C\S
reaction energy: 2.2 ± 0.6 kcal/mol
barrier: 42.9 ± 0.6 kcal/mol

reactant: C#CCN(C)C1CS1
product: C#CCN(C)/C=C/S
reaction energy: 0.3 ± 0.6 kcal/mol
barrier: 43.4 ± 0.6 kcal/mol

reactant: C#CCN(C)C1CS1
product: C#CCN(C)CC=S
reaction energy: 4.7 ± 0.6 kcal/mol
barrier: 44.6 ± 0.6 kcal/mol

reactant: C#CCN(C)C1CS1
product: C=C=C.C=NC1CS1
reaction energy: 13.7 ± 0.6 kcal/mol
barrier: 50.5 ± 0.6 kcal/mol

reactant: C#CCN(C)C1CS1
product: C/N=C1/CS1.C=C=C
reaction energy: 15.9 ± 0.6 kcal/mol
barrier: 56.8 ± 0.6 kcal/mol

reactant: C#CCN(C)C1CS1
product: C/N=C1\CS1.C=C=C
reaction energy: 19.5 ± 0.6 kcal/mol
barrier: 57.6 ± 0.6 kcal/mol

reactant: C#CCN(C)C1CS1
product: C#CCN(C)C(=C)S
reaction energy: 0.3 ± 0.6 kcal/mol
barrier: 61.6 ± 2.1 kcal/mol

reactant: C#CCN(C)C1CS1
product: C#CCSC/C=N/C
reaction energy: -6.3 ± 0.6 kcal/mol
barrier: 66.5 ± 0.6 kcal/mol

reactant: CC1CCCNN1
product: CC(N)CCC=N
reaction energy: -11.0 ± 0.5 kcal/mol
barrier: 72.0 ± 2.1 kcal/mol

reactant: CC1CCCNN1
product: C[C-]1CCC[NH2+]N1
reaction energy: 73.6 ± 0.5 kcal/mol
barrier: 75.2 ± 0.5 kcal/mol

reactant: CC1CCCNN1
product: C=CCC(C)NN
reaction energy: 18.1 ± 0.5 kcal/mol
barrier: 78.3 ± 0.5 kcal/mol

reactant: CC1CCCNN1
product: C[C@H]1CC[C@H](N)N1
reaction energy: -19.8 ± 0.5 kcal/mol
barrier: 100.0 ± 2.1 kcal/mol

reactant: CC1CCCNN1
product: C=NNC(C)CC
reaction energy: 10.4 ± 0.5 kcal/mol
barrier: 111.1 ± 0.5 kcal/mol

reactant: CC1CCCNN1
product: C1CCNNCC1
reaction energy: 7.4 ± 0.5 kcal/mol
barrier: 112.3 ± 2.1 kcal/mol

reactant: C1=NCN=CC1.CC(N)=C=O
product: C=C(N)C(=O)C1CC=NCN1
reaction energy: -34.0 ± 0.8 kcal/mol
barrier: 28.8 ± 0.8 kcal/mol

reactant: C1=NCN=CC1.CC(N)=C=O
product: C[C@H](N)C(=O)[C@@H]1CC=NC=N1
reaction energy: -36.6 ± 0.8 kcal/mol
barrier: 35.2 ± 0.8 kcal/mol

reactant: CC(CO)c1ccc(F)cc1
product: C/C=C1\C=CC(F)=CC1.C=O
reaction energy: 51.3 ± 0.8 kcal/mol
barrier: 62.4 ± 0.8 kcal/mol

reactant: CC(CO)c1ccc(F)cc1
product: C/C=C1/C=CC(F)=CC1.C=O
reaction energy: 49.5 ± 0.8 kcal/mol
barrier: 62.5 ± 0.8 kcal/mol

reactant: CC(CO)c1ccc(F)cc1
product: C[C@H]1CO[C@]12C=CC(F)=CC2
reaction energy: 41.2 ± 0.8 kcal/mol
barrier: 84.6 ± 0.8 kcal/mol

reactant: CC(CO)c1ccc(F)cc1
product: C[C@H]1CO[C@@H]2C=C(F)C=C[C@@H]12
reaction energy: 31.6 ± 0.8 kcal/mol
barrier: 87.4 ± 0.8 kcal/mol

reactant: CC(CO)c1ccc(F)cc1
product: C=O.CCc1ccc(F)cc1
reaction energy: 20.1 ± 0.8 kcal/mol
barrier: 92.8 ± 0.8 kcal/mol

reactant: CC(CO)c1ccc(F)cc1
product: OC[C@H]1C[C@@]12C=C[C@@H](F)C=C2
reaction energy: 39.3 ± 0.8 kcal/mol
barrier: 92.9 ± 0.8 kcal/mol

reactant: C=N[C@H]1O/C(=N\C)[C@H]1C
product: CC1C=NCN(C)C1=O
reaction energy: -35.2 ± 0.6 kcal/mol
barrier: 39.7 ± 0.6 kcal/mol

reactant: C=N[C@H]1O/C(=N\C)[C@H]1C
product: C=NC=O.CC=C=NC
reaction energy: 26.9 ± 0.6 kcal/mol
barrier: 46.5 ± 0.6 kcal/mol

reactant: C=N[C@H]1O/C(=N\C)[C@H]1C
product: C=C/C(=N/C)O/C=N\C
reaction energy: 4.3 ± 0.6 kcal/mol
barrier: 48.3 ± 0.6 kcal/mol

reactant: C=N[C@H]1O/C(=N\C)[C@H]1C
product: C/C=C1/OC=NCN1C
reaction energy: -6.8 ± 0.6 kcal/mol
barrier: 53.3 ± 0.6 kcal/mol

reactant: BC(=N)C(C)(F)CNO
product: BC(=N)C(C)(F)C=N.O
reaction energy: -25.2 ± 0.6 kcal/mol
barrier: 59.9 ± 0.6 kcal/mol

reactant: BC(=N)C(C)(F)CNO
product: BC(=N)C(C)(C)F.N=O
reaction energy: 24.4 ± 2.1 kcal/mol
barrier: 108.5 ± 0.7 kcal/mol